Calculated reaction energies (electronic energies, gas phase; relative to separate molecules; products apart, ions in contact; machine-learned potential, ±2 kJ/mol)

# O=C(O)C[SiH2]Cl.[CH2-][S+](C)C

| product | reaction energy (kJ/mol) |
|---|---|
| C[S+](C)C.[O-]/C(O)=C\[SiH2]Cl | -47 |

# N[C@]12C[C@H]1OC[C@@H]2S

| product | reaction energy (kJ/mol) |
|---|---|
| N[C@@]12CCOC[C@@H]1S2 | -72 |
| N[C@@]12C=CO[C@@H]1C2.S | 61 |
| N[C@@H]1C[C@H]1OCC=S | 72 |
| NC1(C(S)CO)C=C1 | 124 |
| N[C@]12C[C@H]1O[C@H](S)C2 | -13 |
| N=C1CC1OCCS | 109 |